Loss of ethane: 6 computed examples (gas phase, electronic energies; products apart; closed-shell steps only; ±0.5 kcal/mol)

reaction energy in kcal/mol
CCC/C=C(/N)S | C=CC(N)=S.CC | 6.4
[BH3-]N(C#[NH+])CC | BN=C=N.CC | -19.6
CCS/C(C)=C\CS | CC.CC(=S)/C=C/S | 14.5
C=CCC(=O)C(C)(S)CC | C=CCC(=O)C(C)=S.CC | 20.9
CCC(=O)C(CC)=C(C)C | C=C(C)C(=C=O)CC.CC | 24.4
CCC=C=C(N)CN | C#CC(=N)CN.CC | 21.7